Isomers, calculated energies in kJ/mol (gas phase, no zero-point energy; best shapes found; from a machine-learned potential)

C=C(CC(C)OCC)N=C=O < CCOC1CC/C(=N\C=O)C1 < CCO[C@H](C)[C@@H]1C/C1=N/C=O
0, 5 ± 3, 160 ± 3

---

C[C@H]1C[C@@H](O)OC1=S < CC(CC=O)C(=O)S < CC(CC=O)C(O)=S < CC1=C(S)OC(O)C1 < CC(=C=S)CC(O)O
0, 11 ± 2, 23 ± 2, 49 ± 2, 97 ± 2

---

BrC1=CSNCC1 < BrCC1=CSNC1 < Br/C=C1\CCNS1 < N=CCC(Br)C=S < C=C/C(Br)=C\SN < C=C(Br)[CH-]/[S+]=N\C
0, 10 ± 2, 12 ± 2, 25 ± 2, 57 ± 2, 169 ± 2

---

CC1=C=CSN=C1CF < CC1=C=CSN/C1=C/F < C#C/C(C)=C(/CF)N=S < CC1=C(CF)NSC#C1 < C=C1C2=CSNC12CF
0, 84 ± 3, 102 ± 9, 131 ± 3, 147 ± 3

---

O=C=CC(=O)/C=C\P < O=C=CC(=C=O)CP < O=C=C=C(O)/C=C\P < O=C=C=C(C=O)CP < O=C=C1C(=O)C1CP < O=CC1=C2OPCC12
0, 58 ± 2, 80 ± 2, 96 ± 2, 132 ± 2, 172 ± 2

---

C/C(C=O)=C/C(C)CO < C/C(=C/C(C)C=O)CO < C/C(=C/C1(C)CO1)CO
0, 6 ± 2, 84 ± 2